Addition, calculated (electronic energies, gas phase; relative to separate molecules; closed-shell steps only)

barrier in kcal/mol
- CC(=O)O.N#CC1CN1 → CC(O)(O)N=C=C1CN1: 56.8 ± 0.7
- C=CN(C)C.CP(C)C1CN1 → C[NH+](C)[CH-]CC1(P(C)C)CN1: 73.2 ± 0.8
- C=P.FC1CN1 → CPN1CC1F: 29.9 ± 0.4
- C1N[C@@H]1[C@@H]1CO1.C=CC=C → C=C[C@@H](C)N1C[C@H]1[C@@H]1CO1: 58.5 ± 0.7
- C=C(F)NCO.CCOC(=N)Br → C=C(F)NCOC(N)(Br)OCC: 41.3 ± 0.8
- C1CN1.C=CO → OCCN1CC1: 58.8 ± 0.5